Computed reactant, transition state and product (electronic energies, gas phase; ±0.8 kcal/mol)

N#C/C=C\c1ccncc1.[Cl-] → Clc1ccncc1.[CH-]=CC#N (substitution at carbon)

Start (Å)
C -0.46 0.16 -1.35
C -0.84 -0.89 -2.11
C -0.87 -2.26 -1.70
N -0.91 -3.38 -1.42
C -0.02 0.17 0.04
C 0.61 1.33 0.50
C 1.06 1.38 1.81
N 0.91 0.38 2.69
C 0.29 -0.72 2.25
C -0.18 -0.88 0.96
H -0.44 1.14 -1.83
H -1.12 -0.72 -3.14
H 0.73 2.17 -0.18
H 1.55 2.27 2.18
H 0.17 -1.51 2.97
H -0.67 -1.80 0.69
Cl 0.13 3.34 -2.33

Saddle point (Å), 86.9 kcal/mol above the start
C 0.69 -0.20 -1.81
C 0.43 -1.51 -2.07
C -0.17 -2.38 -1.10
N -0.65 -3.13 -0.36
C -0.37 1.15 -0.08
C 0.67 1.70 0.69
C 0.92 1.15 1.93
N 0.20 0.17 2.51
C -0.85 -0.25 1.79
C -1.21 0.23 0.54
H 1.14 0.30 -2.69
H 0.64 -2.02 -3.02
H 1.29 2.49 0.30
H 1.74 1.54 2.52
H -1.45 -1.03 2.24
H -2.06 -0.18 0.02
Cl -1.02 2.14 -1.39

Product (Å), 76.1 kcal/mol from the start
C -0.46 -1.96 -1.91
C -1.66 -2.60 -1.89
C -2.69 -2.22 -0.95
N -3.54 -1.95 -0.20
C 0.37 1.89 0.13
C 0.97 2.59 1.17
C 1.64 1.86 2.14
N 1.75 0.52 2.12
C 1.15 -0.11 1.11
C 0.45 0.51 0.08
H 0.14 -2.43 -2.72
H -1.98 -3.42 -2.54
H 0.90 3.66 1.23
H 2.12 2.37 2.96
H 1.23 -1.19 1.09
H 0.02 -0.12 -0.71
Cl -0.47 2.77 -1.10

Bond lengths, start to saddle to product (Å; atoms in order): C1–C5 1.47, 2.44, 4.44; C5–Cl17 3.97, 1.76, 1.73